Lowest calculated barriers found (gas phase, electronic energies; products apart; ±3 kJ/mol)

# C=C(O)C(C)(C)C(=S)S
- CC(C)=C(C)O.S=C=S: reaction energy -23 kJ/mol, Ea = 114 kJ/mol
- C=C=O.CC(C)=C(S)S: reaction energy +96 kJ/mol, Ea = 169 kJ/mol  (loss of ketene)
- CC1=C(O)CSC1(C)S: reaction energy -53 kJ/mol, Ea = 261 kJ/mol